Substituent effects on [R]CC(=O)Cl with phenol (addition), computed (electronic energies, gas phase; relative to separate molecules; lowest routes found; ±4 kJ/mol)

R = formyl: O=CCC(=O)Cl.Oc1ccccc1 → O=CC[C@@](O)(Cl)[C@@H]1C=CC=CC1=O

barrier, reaction energy (kJ/mol)
- difluoromethyl  105  20
- cyano  108  11
- ethynyl  116  32
- formyl  123  25
- hydroxymethyl  127  32
- trimethylsilyl  156  50